Computed barriers and reaction energies (gas phase, no zero-point energy; products apart; closed-shell steps only; ±0.6 kcal/mol)

reactant: CCCC(=O)[C:1](C)([OH:2])[Br:3]
product: CCCC(=O)[C:1](C)=[O:2].[BrH:3]
bonds: broken C1–Br3, O2–H4; formed Br3–H4
barrier: 33.7 kcal/mol
reaction energy: +15.1 kcal/mol

reactant: CCCC(=O)[C:1](O)([CH3:2])[Br:3]
product: CCCC(=O)[C:1](O)=[CH2:2].[BrH:3]
bonds: broken C1–Br3, C2–H4; formed Br3–H4
barrier: 37.0 kcal/mol
reaction energy: +19.0 kcal/mol

reactant: CC[CH2:1][C:2](=O)[C:3](C)([OH:4])[Br:5]
product: CC[CH3:1].C[C:3]([C:2](=O)[Br:5])=[O:4]
bonds: broken C1–C2, C3–Br5, O4–H6; formed C1–H6, C2–Br5
barrier: 73.2 kcal/mol
reaction energy: +18.2 kcal/mol

reactant: CC[CH2:1]C(C(C)(O)Br)=[O:2]
product: CC/[CH:1]=C(/C(C)(O)Br)[OH:2]
bonds: broken C1–H3; formed O2–H3
barrier: 75.7 kcal/mol
reaction energy: +13.7 kcal/mol

reactant: CCCC(=O)[C:1](Br)([CH3:2])[OH:3]
product: CCCC(=O)[C:1](Br)=[O:3].[CH4:2]
bonds: broken C1–C2, O3–H4; formed C2–H4
barrier: 91.6 kcal/mol
reaction energy: +15.6 kcal/mol

reactant: CC[CH2:1][C:2](=O)[C:3](C)(O)Br
product: CC[CH:1]=[C:2]=O.C[CH:3](O)Br
bonds: broken C1–H4, C2–C3; formed C3–H4
barrier: 94.4 kcal/mol
reaction energy: +33.5 kcal/mol

* * *

reactant: CC[PH:1][C:2](C)(C)[OH:3]
product: CC[P:1]=[C:2](C)C.[OH2:3]
bonds: broken P1–H4, C2–O3; formed O3–H4
barrier: 56.5 kcal/mol
reaction energy: +11.4 kcal/mol

reactant: CC[PH:1][C:2](C)(O)[CH3:3]
product: CC[PH2:1].C[C:2](O)=[CH2:3]
bonds: broken P1–C2, C3–H4; formed P1–H4
barrier: 66.2 kcal/mol
reaction energy: +21.2 kcal/mol

reactant: CCP[C:1](C)([CH3:2])[OH:3]
product: CCP[C:1](C)=[CH2:2].[OH2:3]
bonds: broken C1–O3, C2–H4; formed O3–H4
barrier: 69.4 kcal/mol
reaction energy: +13.0 kcal/mol

reactant: CC[PH:1][C:2](C)(C)[OH:3]
product: CC[PH2:1].C[C:2](C)=[O:3]
bonds: broken P1–C2, O3–H4; formed P1–H4
barrier: 74.3 kcal/mol
reaction energy: +10.1 kcal/mol

reactant: CCP[C:1](C)([CH3:2])[OH:3]
product: CCP[C:1](C)=[O:3].[CH4:2]
bonds: broken C1–C2, O3–H4; formed C2–H4
barrier: 88.2 kcal/mol
reaction energy: +6.5 kcal/mol